Calculated relative energies of isomers, eV (gas phase, no zero-point energy; best shapes found; from a machine-learned potential, ±0.02 eV)

| isomer | energy |
|---|---|
| OCC(O)/C=C/C#CBr | 0.00 |
| OC[C@@H]1O[C@H]1C=C=CBr | 0.33 |
| O[C@@H]1CO[C@@H]1CC#CBr | 0.46 |

| isomer | energy |
|---|---|
| CC(=O)c1nnc[nH]1 | 0.00 |
| C=C(O)c1nnc[nH]1 | 0.49 |
| CC(=O)C1=NCN=N1 | 1.28 |
| CC(=O)C1N=CN=N1 | 1.33 |
| C=C([O-])c1[nH]nc[nH+]1 | 1.42 |